Calculated barriers (gas phase, no zero-point energy)

Reactions of C=C(O)/C=C/C
→ CC1C=C(O)C1: barrier 190 ± 1 kJ/mol  (ring closure (ring of 4))
→ C/C=C/C(C)=O: barrier 237 ± 1 kJ/mol  ([1,3] hydrogen shift)
→ C=C/C=C(\C)O: barrier 313 ± 1 kJ/mol  ([1,5] hydrogen shift)
Reactions of C/N=C(/N)[C@@H]1C[C@@H](C)N1
→ CNC(=N)[C@@H]1C[C@@H](C)N1: barrier 196 ± 3 kJ/mol  ([1,3] hydrogen shift)
Reactions of CC1(N2C=CC2)CO1
→ C=C/C=N/C1(C)CO1: barrier 121 ± 2 kJ/mol  (ring opening)
→ C=C/C=N\C1(C)CO1: barrier 187 ± 3 kJ/mol  (ring opening)
→ C1=NCC1.C=C1CO1: barrier 274 ± 3 kJ/mol
→ CC(=O)CC1C=NC1: barrier 286 ± 3 kJ/mol